Easiest reactions found, calculated (electronic energies, gas phase; relative to separate molecules; ±0.8 kcal/mol)

reaction, barrier, reaction energy (kcal/mol)
O=CC(F)Cl.OC1O/C1=C\Cl>>O[C@H]1O[C@]1(CCl)O/C=C(\F)Cl,42,-18